Calculated reactions (gas phase, no zero-point energy; relative to separate molecules; closed-shell steps only; from a machine-learned potential)

reaction, barrier (kcal/mol)
F/C(Cl)=C1/SN2SN12.N=C1C(=O)N1S>>N=C1N(S)C12OS[N+]13N=S1[C-]3C2(F)Cl,29.3 ± 1.0
C[C@H]1OC[SiH2][C@H](C)O1>>CC[Si@@H]1CO[C@H](C)O1,51.9 ± 0.6
C[C@H]1OC[SiH2][C@H](C)O1>>C[C@@H]1O[C@@H](C)[Si@@H](C)O1,59.0 ± 0.6
C[C@H]1OC[SiH2][C@H](C)O1>>C=COC[SiH2]C(C)O,64.1 ± 0.6
C[C@H]1OC[SiH2][C@H](C)O1>>C[C@H]1OC[SiH-][C@H](C)[OH+]1,67.8 ± 0.6
C[C@H]1OC[SiH2][C@H](C)O1>>C=COC(C)[SiH2]CO,70.9 ± 0.6
C[C@]1(CF)N=C[C@H]1CN>>C/C(CF)=N/C=C/CN,33.9 ± 0.6
C=CC(=C=CC)NO>>C=CC(/C=C/C)=N\O,43.8 ± 0.6
C=CC(=C=CC)NO>>CC#C/C(=C\C)NO,46.6 ± 0.6
C=CC(=C=CC)NO>>C=CC1=C(NO)C1C,62.0 ± 0.6
CN[SiH](C)C(C)=O>>CN1[Si@H](C)[C@]1(C)O,58.7 ± 0.5
CN[SiH](C)C(C)=O>>CC(C)=O.C[NH+]=[SiH-],61.1 ± 0.5
CN[SiH](C)C(C)=O>>CN/[Si](C)=C(\C)O,61.8 ± 0.5
CN[SiH](C)C(C)=O>>C=C(O)[SiH](C)NC,65.8 ± 0.5
CN[SiH](C)C(C)=O>>C.C/N=[SiH]/C(C)=O,83.5 ± 0.5
CN[SiH](C)C(C)=O>>C.C/N=[SiH]\C(C)=O,83.7 ± 0.5
CN[SiH](C)C(C)=O>>C/N=[SiH]/C.CC=O,94.1 ± 2.1
C[C@H](Cl)[C@]1(O)OCCC1=O>>CC(Cl)C(=O)C(=O)CCO,45.2 ± 0.7
C[C@H](Cl)[C@]1(O)OCCC1=O>>C[C@H](Cl)[C@]12OCC[C@@]1(O)O2,51.8 ± 0.7
C[C@H](Cl)[C@]1(O)OCCC1=O>>C[C@H]1OCCC(=O)[C@]1(O)Cl,57.1 ± 0.7
C[C@H](Cl)[C@]1(O)OCCC1=O>>C[C@H](Cl)[C@]1(O)[OH+]CC=C1[O-],74.5 ± 0.7
C[C@H](Cl)[C@]1(O)OCCC1=O>>O=C1CCOC1(O)CCCl,76.2 ± 0.8